Isomers by computed energy, kcal/mol (gas phase, no zero-point energy; best shapes found; machine-learned potential, ±0.5 kcal/mol)

C/C(C#N)=N/N(N)OCF < CC(C#N)(CO)N(F)N=N < CC1(C#N)CON(N)N1F
0.0, 11.2, 33.2

S=c1cn[nH]o1 < [S-]c1c[nH+]no1 < N=N/C=C1\OS1 < [S-]C1=C=[NH+]NO1
0.0, 5.4, 35.4, 48.6

CC1(F)CCC=CN1 < CC1(F)CCCC=N1 < CC/C=C\N=C(\C)F < CC/C=C\N=C(/C)F < [C-]#[N+]C(C)(F)CCC
0.0, 2.9, 15.6, 17.9, 22.8

CC1CCC(=S)C1 < CC1CC=C(S)C1 < C[C@H]1C[C@H]2S[C@H]2C1 < CC(C)CC=C=S < C[C@H]1C[C@H]2[C@@H](S)[C@H]21
0.0, 3.1, 4.4, 21.0, 36.3

NN1C(=O)[C@H](F)[C@H]2C[C@H]21 < N/N=C(\O)C(F)C1C=C1 < NN(/C(O)=C\F)C1C=C1 < N[NH+](/C([O-])=C\F)C1C=C1
0.0, 46.4, 69.9, 82.7

CC=C=C=C(Cl)CC(C)=O < C/C=C/C1=C(Cl)C1C(C)=O < CC=C=C=C(Cl)/C=C(\C)O < C=CC#C[C@]1(Cl)C[C@]1(C)O
0.0, 4.2, 6.6, 14.3

FC1CN1C(=S)Br < F[C@H]1C=N[C@@]1(S)Br < FC1CN(Br)C1=S < FC1C[N+]([S-])=C1Br < F[C@H]1CN2S[C@]12Br
0.0, 5.3, 7.4, 9.9, 16.6

N#C/N=C\NCN < N#CN/C=N/CN < N=C=N/C=N/CN
0.0, 10.5, 14.9

O=C(O)C(=O)CN1CC1 < OC(O)=C1CN2CC2O1 < O=C1OC1(O)CN1CC1
0.0, 22.1, 25.1

O=C1OCC1c1ccco1 < O=C=C(CO)c1ccco1 < OC1=C(c2ccco2)CO1 < O=C1OCC=C2C=CC1O2
0.0, 14.3, 27.0, 31.4